Lowest calculated barriers found (gas phase, no zero-point energy; relative to separate molecules; ±0.8 kcal/mol)

C=C(N)C(=O)O.NC1(Cl)CCP1

| product | barrier (kcal/mol) | reaction energy (kcal/mol) | kind |
|---|---|---|---|
| NC(CNC1(Cl)CCP1)=C(O)O | 30.4 | 10.3 | addition |
| N[C@@H](CP1CC[C@]1(N)Cl)C(=O)O | 33.8 | -22.0 | addition |
| N[C@@H](CN[C@]1(Cl)CCP1)C(=O)O | 47.2 | -11.4 | addition |
| C=C(N)[C@@H](O)OP1CC[C@@]1(N)Cl | 57.5 | -4.3 | addition |